Lowest calculated barriers found (gas phase, no zero-point energy; reactants and products apart; closed-shell steps only)

reaction, barrier, reaction energy (kcal/mol)
C[C@@H]1C=N[C@@](C)(Cl)C1 >> CC1=CN=C(C)C1.Cl  37 ± 1  14 ± 1
C[C@@H]1C=N[C@@](C)(Cl)C1 >> C=C1CC(C)C=N1.Cl  42 ± 1  19 ± 1
C[C@@H]1C=N[C@@](C)(Cl)C1 >> CC1=CC(C)C=N1.Cl  46 ± 1  17 ± 1
C[C@@H]1C=N[C@@](C)(Cl)C1 >> C[C@@H]1C=N[C@@H](C)[C@H]1Cl  65 ± 1  3 ± 1
C[C@@H]1C=N[C@@](C)(Cl)C1 >> C=C(Cl)CC(C)C=N  72 ± 1  20 ± 1
C[C@@H]1C=N[C@@](C)(Cl)C1 >> CC1=CNC(C)(Cl)C1  77 ± 1  1 ± 1
C[C@@H]1C=N[C@@](C)(Cl)C1 >> C[C@@H]1[C]N[C@@](C)(Cl)C1  79 ± 1  34 ± 1
CC(=N)NCCl.CC1=N[C]CO1 >> CC1=N/C(=[NH+]\[C-](C)NCCl)CO1  -4 ± 1  -29 ± 1
CC1CC(C)(C)CCO1 >> C=CCC(C)(C)CCO  72 ± 1  19 ± 1
CC1CC(C)(C)CCO1 >> C/C=C/C(C)(C)CCO  80 ± 1  15 ± 1
CC1CC(C)(C)CCO1 >> C=CC(C)(C)CC(C)O  83 ± 1  14 ± 1
CC1CC(C)(C)CCO1 >> C/C=C\C(C)(C)CCO  88 ± 1  20 ± 1
CC1CC(C)(C)CCO1 >> CCCC(C)(C)CC=O  93 ± 2  6 ± 1
CC1CC(C)(C)CCO1 >> C=COCCC(C)(C)C  117 ± 1  21 ± 1